Easiest reactions found, calculated (gas phase, electronic energies; ±0.03 eV)

Start: CC[C@]1(C#N)[NH2+][BH2-][C@H](O)N1C

| product | barrier (eV) | reaction energy (eV) |
|---|---|---|
| CCC(C#N)(NC)[NH2+][BH2-]C=O | 1.91 | +0.22 |